Computed barriers and reaction energies (electronic energies, gas phase; relative to separate molecules; products apart, ions in contact; closed-shell steps only)

C=C[CH2:1]/N=C\C(C)=[C:2]=C(C)O>>C=C\[CH:1]=N/C=C(C)\[CH:2]=C(/C)O
broken C1–H3; formed C2–H3
barrier 23 ± 1 kcal/mol; ΔE = -23 ± 1 kcal/mol

CC(O)=C=C(C)/[CH:4]=N\[CH2:3][CH:2]=[CH2:1]>>CC(O)=C=C(C)[CH:4]1N=[CH:3][CH2:2][CH2:1]1
broken C3–H5; formed C1–C4, C2–H5
barrier 64 ± 1 kcal/mol; ΔE = -23 ± 1 kcal/mol

C/C(N)=N\S[CH3:3].NC[N:1]1C[S:2]1>>C/C(N)=N\S[CH2:3][N:1](CN)C[SH:2]
broken N1–S2, C3–H4; formed N1–C3, S2–H4
barrier 56 ± 2 kcal/mol; ΔE = -28 ± 1 kcal/mol

C/[C:1](Br)=[CH:2]\CO.[SiH3][NH:3]C1CO1>>C[C@:1](Br)([CH2:2]CO)[N:3]([SiH3])[C@@H]1CO1
broken N3–H4; formed C1–N3, C2–H4
barrier 59 ± 1 kcal/mol; ΔE = -21 ± 1 kcal/mol

C[C:1]1(CF)C(=[S:3])[O:2]1>>C[C:1]1(CF)C(=[O:2])[S:3]1
broken C1–O2; formed C1–S3
barrier 17 ± 1 kcal/mol; ΔE = -16 ± 1 kcal/mol

C[C:1]1([CH2:2]F)[O:3][C:4]1=S>>C[C:1](=[O:3])[C:4](=S)[CH2:2]F
broken C1–C2, O3–C4; formed C2–C4
barrier 54 ± 1 kcal/mol; ΔE = -15 ± 1 kcal/mol

CC([O+:1](CBr)[CH3:2])=[O:3]>>C/C([O:1]CBr)=[O+:3]/[CH3:2]
broken O1–C2; formed C2–O3
barrier 35 ± 1 kcal/mol; ΔE = -18 ± 1 kcal/mol

C[O+](CBr)C([CH3:1])=[O:2]>>C[O+](CBr)C(=[CH2:1])[OH:2]
broken C1–H3; formed O2–H3
barrier 85 ± 1 kcal/mol; ΔE = 22 ± 1 kcal/mol

CC1NN=[C:2]1P.COCN(C)[PH2:1]>>COCN(C)[PH-:1].C[C@H]1[NH+]=N[C@@H:2]1P
broken P1–H3; formed H3–C2
barrier 25 ± 1 kcal/mol; ΔE = 25 ± 2 kcal/mol

CN(N)[C@@H:1]1C[C@H:2]1[PH2:3]>>CN(N)[CH2:1]C[CH:2]=[PH:3]
broken C1–C2, P3–H4; formed C1–H4
barrier 56 ± 1 kcal/mol; ΔE = -5 ± 1 kcal/mol

CN(N)[C@H:1]1[C@H]([PH2:3])[CH2:2]1>>CN(N)[C@@H:1]1[C@@H]([CH3:2])[PH:3]1
broken C1–C2, P3–H4; formed C1–P3, C2–H4
barrier 76 ± 1 kcal/mol; ΔE = -9 ± 1 kcal/mol

C[C@H]1C[CH2:1]P(#[N+:2][O-])[C@H]1C>>C[C@H]1C[CH:1]=P(=[NH+:2][O-])[C@H]1C
broken C1–H3; formed N2–H3
barrier 41 ± 2 kcal/mol; ΔE = 26 ± 2 kcal/mol

COC(/C=[CH:2]/C(C)Br)=[CH2:1]>>COC1=C[C@@H:2]([C@@H](C)Br)[CH2:1]1
formed C1–C2
barrier 46 ± 1 kcal/mol; ΔE = 8 ± 1 kcal/mol

COC(/C=C/[CH:2](C)[Br:3])=[CH2:1]>>CO/C(=C/C=[CH:2]/C)[CH2:1][Br:3]
broken C2–Br3; formed C1–Br3
barrier 46 ± 2 kcal/mol; ΔE = 2 ± 1 kcal/mol

C=C(/C=C/[CH:1]([CH3:2])[Br:3])OC>>C=C(/C=C/[CH:1]=[CH2:2])OC.[BrH:3]
broken C1–Br3, C2–H4; formed Br3–H4
barrier 54 ± 1 kcal/mol; ΔE = 19 ± 1 kcal/mol

C=[C:1](/C=[CH:2]/C(C)Br)[O:3][CH3:4]>>C=[C:1]=C[CH2:2]C(C)Br.[O:3]=[CH2:4]
broken C1–O3, C4–H5; formed C2–H5
barrier 68 ± 1 kcal/mol; ΔE = 30 ± 1 kcal/mol

CC(Br)/C=C/[C:2](=[CH2:1])[O:3]C>>CC(Br)/C=C/[C:2]#[CH:1].C[OH:3]
broken C1–H4, C2–O3; formed O3–H4
barrier 83 ± 1 kcal/mol; ΔE = 36 ± 1 kcal/mol

C#C[NH:1]/C=[C:2]1/CO[C:3](=[NH:4])S1>>C#C/[N:1]=C/[C@:2]12CO[C@@:3]1([NH2:4])S2
broken N1–H5; formed C2–C3, N4–H5
barrier 61 ± 1 kcal/mol; ΔE = 28 ± 1 kcal/mol

C#C[NH:1]/C=C1/CO[C:2](=N)[S:3]1>>C#C/[N:1]=C/C(CO[CH:2]=N)=[S:3]
broken N1–H4, C2–S3; formed C2–H4
barrier 83 ± 1 kcal/mol; ΔE = 16 ± 1 kcal/mol

C#CN/C=C1/[CH2:1]O[C:2](=N)[S:3]1>>C#C/[NH+]=C/C(=[CH:1]/O[CH:2]=N)[S-:3]
broken C1–H4, C2–S3; formed C2–H4
barrier 84 ± 1 kcal/mol; ΔE = 25 ± 1 kcal/mol

C/[CH:1]=C(/CP)[CH2:2][CH:3]([SiH3])[NH2:4]>>C[CH2:1]C(CP)=[CH2:2].[SiH3][CH:3]=[NH:4]
broken C2–C3, N4–H5; formed C1–H5
barrier 48 ± 1 kcal/mol; ΔE = 23 ± 1 kcal/mol

C/[CH:1]=[C:2](\CC(N)[SiH3])C[PH2:3]>>C[CH2:1][C@@:2]1(C[C@H](N)[SiH3])C[PH:3]1
broken P3–H4; formed C1–H4, C2–P3
barrier 57 ± 1 kcal/mol; ΔE = -3 ± 1 kcal/mol

C/C=C(/CP)CC([NH2:1])[SiH3:2]>>C/C=C(/CP)CC([NH3+:1])[SiH2-:2]
broken Si2–H3; formed N1–H3
barrier 57 ± 1 kcal/mol; ΔE = 42 ± 1 kcal/mol

C/[CH:1]=[C:2](/CP)CC(N)[SiH3:3]>>C[CH2:1][C@@:2]1(CP)C[C@H](N)[SiH2:3]1
broken Si3–H4; formed C1–H4, C2–Si3
barrier 66 ± 1 kcal/mol; ΔE = -2 ± 1 kcal/mol

C/C=C(/CP)[CH2:1][CH:2]([SiH3])[NH2:3]>>C/C=C(CP)\[CH:1]=[CH:2]\[SiH3].[NH3:3]
broken C1–H4, C2–N3; formed N3–H4
barrier 67 ± 1 kcal/mol; ΔE = 8 ± 1 kcal/mol

C/[CH:1]=[C:2](/CP)CC([SiH3])[NH2:3]>>C[C@@H:1]1[C@H:2](CP)C[C@@H]([SiH3])[NH:3]1
broken N3–H4; formed C1–N3, C2–H4
barrier 80 ± 1 kcal/mol; ΔE = -9 ± 1 kcal/mol

C=CO[Si:1](O)(C=C)[C:2](=S)[F:3]>>C=CO[Si:1](O)(C=C)[F:3].[S+]#[C-:2]
broken Si1–C2, C2–F3; formed Si1–F3
barrier 24 ± 1 kcal/mol; ΔE = -8 ± 1 kcal/mol

C=CO[Si](C=C)([OH:1])[C:2](F)=[S:3]>>C=CO[Si@]1(C=C)[O:1][C@:2]1(F)[SH:3]
broken O1–H4; formed O1–C2, S3–H4
barrier 54 ± 1 kcal/mol; ΔE = 33 ± 1 kcal/mol

C=CO[Si](C(F)=S)([OH:1])[CH:2]=[CH2:3]>>C=CO[Si@@]1(C(F)=S)[O:1][C@@H:2]1[CH3:3]
broken O1–H4; formed O1–C2, C3–H4
barrier 75 ± 1 kcal/mol; ΔE = 35 ± 1 kcal/mol

C=C[Si](O[CH:2]=[CH2:1])(C(F)=S)[OH:3]>>C=C[Si]1(C(F)=S)O[CH2:2][CH2:1][O:3]1
broken O3–H4; formed C1–O3, C2–H4
barrier 81 ± 1 kcal/mol; ΔE = 1 ± 1 kcal/mol

C=C[Si](O)(C(F)=S)[O:3][CH:2]=[CH2:1]>>C=C[Si](O)(C(F)=S)[OH:3].[CH:1]#[CH:2]
broken C1–H4, C2–O3; formed O3–H4
barrier 86 ± 1 kcal/mol; ΔE = 29 ± 1 kcal/mol